Computed reactions and their energies (electronic energies, gas phase; reactants and products apart)

reaction, reaction energy (kJ/mol)
C=C=C(S)C(N)(C=O)C[SiH3] >> C=C=C(S)C(O)C(=N)C[SiH3]  -14 ± 3
C=C=C(S)C(N)(C=O)C[SiH3] >> C=C1C(=S)[C@@](N)(C[SiH3])[C@@H]1O  -36 ± 3
C=C=C(S)C(N)(C=O)C[SiH3] >> C=C=C(S)C1(N)CO[SiH2]C1  -153 ± 3
C=C=C(S)C(N)(C=O)C[SiH3] >> C=CC(=S)C(N)(C=O)C[SiH3]  -65 ± 3
C=C=C(S)C(N)(C=O)C[SiH3] >> CC1=C(S)C(N)(C=O)C[SiH2]1  -186 ± 3
C=C=C(S)C(N)(C=O)C[SiH3] >> CC1=C(C(N)(C=O)C[SiH3])S1  36 ± 3
C/N=C(/O)C(=O)C(=O)Cl >> C=N/C(O)=C(\O)C(=O)Cl  -12 ± 3
N=c1c#cc(=O)o[pH]1.OC(O)(O)CS >> [NH-]C1=C=C([SH+]CC(O)(O)O)C(=O)OP1  -35 ± 4
N=c1c#cc(=O)o[pH]1.OC(O)(O)CS >> N=C1POC([O-])=C=C1[SH+]CC(O)(O)O  2 ± 4
N=c1c#cc(=O)o[pH]1.OC(O)(O)CS >> N=c1[pH]oc(=O)cc1OC(O)(O)CS  -263 ± 4
CC1(ON)NCO1 >> C=O.CC(=N)ON  17 ± 2
CC1(ON)NCO1 >> C=N.CC(=O)ON  -28 ± 2